[R]C#N with nitric acid ([3+2] cycloaddition): calculated barriers for 5 substituents R (electronic energies, gas phase; relative to separate molecules; closed-shell steps only; lowest routes found; machine-learned potential)

R = trimethylsilyl: C[Si](C)(C)C#N.O=[N+]([O-])O → C[Si](C)(C)C1=NON(O)O1

R,barrier / kcal/mol,reaction energy / kcal/mol
formyl,43.5 ± 0.6,+21.1 ± 0.6
H,45.8 ± 0.4,+25.1 ± 0.4
4-chlorophenyl,46.4 ± 0.9,+24.0 ± 0.9
trimethylsilyl,47.4 ± 0.7,+31.5 ± 0.7
2-hydroxyethyl,47.5 ± 0.6,+25.6 ± 0.6